Computed reactions, easiest found (gas phase, electronic energies; reactants and products apart; closed-shell steps only; from a machine-learned potential)

Start: C=C(CCBC)B(C)O
  CB1CCC(B(C)O)C1   ΔE -21.9 ± 0.6 kcal/mol; Ea = 19.8 ± 0.7 kcal/mol
  C=C(CC)B(C)OBC   ΔE -28.1 ± 0.6 kcal/mol; Ea = 32.8 ± 0.6 kcal/mol
  C=C(CC)B(O)CBC   ΔE -4.2 ± 0.6 kcal/mol; Ea = 44.3 ± 0.6 kcal/mol
  CB1[O+]2[BH-](C)CCC12C   ΔE 18.4 ± 0.7 kcal/mol; Ea = 64.8 ± 0.7 kcal/mol

Start: NC1(CF)CCO1
  C=C(N)CF.C=O   ΔE 14.8 ± 0.5 kcal/mol; Ea = 40.4 ± 0.5 kcal/mol
  C=C.NC(=O)CF   ΔE -6.8 ± 0.5 kcal/mol; Ea = 56.5 ± 0.5 kcal/mol
  FCC1=CCO1.N   ΔE 30.2 ± 0.5 kcal/mol; Ea = 78.4 ± 0.5 kcal/mol

Start: C#CC1=CC1.FC1=C(Br)ON1
  C#CC1(C2(Br)ON=C2F)CC1   ΔE -71.5 ± 0.8 kcal/mol; Ea = 12.4 ± 0.8 kcal/mol
  FC1=NOC1(Br)/C=C/C1=CC1   ΔE -61.3 ± 0.8 kcal/mol; Ea = 21.8 ± 0.8 kcal/mol
  F[C@]12NO[C@@]1(Br)C=C=C1C[C@@H]12   ΔE -48.6 ± 0.8 kcal/mol; Ea = 28.6 ± 0.8 kcal/mol

Start: F/C=C/C(=S)S.O=NC#CO
  O=C=C(N=O)C(S)(S)/C=C/F   ΔE -50.8 ± 0.8 kcal/mol; Ea = 3.1 ± 0.8 kcal/mol
  O=NC1=C(O)C(F)C=C(S)S1   ΔE -76.6 ± 0.8 kcal/mol; Ea = 8.6 ± 0.9 kcal/mol
  O=C=C(N=O)C(F)CC(=S)S   ΔE -66.6 ± 0.8 kcal/mol; Ea = 9.6 ± 0.8 kcal/mol
  OC#CN1OC(F)C=C(S)S1   ΔE -25.9 ± 0.8 kcal/mol; Ea = 10.3 ± 0.8 kcal/mol
  N#CC(O)=S.O=C(S)/C=C/F   ΔE -106.3 ± 0.8 kcal/mol; Ea = 10.6 ± 0.8 kcal/mol
  O=NC1=C(O)SC(S)=CC1F   ΔE -79.7 ± 0.8 kcal/mol; Ea = 11.1 ± 0.8 kcal/mol

Start: CCC1=CO[C@H](CP)C[C@@H]1S
  CC[C@]12CO[C@H](CP1)C[C@@H]2S   ΔE -11.5 ± 0.8 kcal/mol; Ea = 55.7 ± 2.1 kcal/mol

Start: C/C(N)=C(/N)OCN
  C=N.CC(N)C(N)=O   ΔE -7.2 ± 0.6 kcal/mol; Ea = 30.9 ± 0.6 kcal/mol
  CC(=N)C(=N)OCN.[H][H]   ΔE 16.5 ± 0.6 kcal/mol; Ea = 74.6 ± 0.6 kcal/mol

Start: C=COC(F)=S.CNC=N
  C=COC(F)(S)N(C)C=N   ΔE -9.6 ± 0.7 kcal/mol; Ea = 28.3 ± 0.7 kcal/mol
  C=COC(=S)N(C)C=N.F   ΔE -15.1 ± 0.7 kcal/mol; Ea = 35.2 ± 0.7 kcal/mol
  C/N=C\NCCOC(F)=S   ΔE -13.0 ± 0.7 kcal/mol; Ea = 51.6 ± 0.7 kcal/mol
  CN/C=N\C(C)OC(F)=S   ΔE -17.8 ± 0.7 kcal/mol; Ea = 62.7 ± 0.7 kcal/mol

Start: C=C(C)/C=C/Cl.C=CN(C)PF
  CC1=C[C@H](Cl)[C@@H](N(C)PF)CC1   ΔE -40.7 ± 0.8 kcal/mol; Ea = 26.0 ± 0.8 kcal/mol
  C=CN(C)P(F)C(Cl)C=C(C)C   ΔE -27.6 ± 0.8 kcal/mol; Ea = 34.8 ± 2.2 kcal/mol
  C=CN(CC(Cl)C=C(C)C)PF   ΔE -23.6 ± 0.8 kcal/mol; Ea = 50.9 ± 2.2 kcal/mol

Start: C/C(=C\S)NO.C=C(O)SOC
  C/C(=C\S)NO.COSC(C)=O   ΔE -17.8 ± 0.9 kcal/mol; Ea = 20.1 ± 0.8 kcal/mol
  COS[C@](C)(O)[C@H]1S[C@]1(C)NO   ΔE -26.0 ± 0.8 kcal/mol; Ea = 22.5 ± 0.8 kcal/mol
  COS[C@](C)(O)[C@@H](S)/C(C)=N\O   ΔE -35.0 ± 0.8 kcal/mol; Ea = 23.5 ± 0.9 kcal/mol
  COS[C@H](O)C[C@](C)(C=S)NO   ΔE -20.0 ± 0.8 kcal/mol; Ea = 29.1 ± 0.8 kcal/mol

Start: SC(Br)C#CSN1CCCO1
  C1=NOCC1.S=C=CC(S)Br   ΔE -11.9 ± 0.8 kcal/mol; Ea = 28.0 ± 0.8 kcal/mol
  Br.S=CC#CSN1CCCO1   ΔE 10.9 ± 0.8 kcal/mol; Ea = 33.2 ± 0.8 kcal/mol
  S=C=C(C(S)Br)N1CCCO1   ΔE -16.0 ± 0.8 kcal/mol; Ea = 36.5 ± 2.1 kcal/mol
  S=C=C=CBr.SN1CCCO1   ΔE 19.6 ± 0.8 kcal/mol; Ea = 54.6 ± 2.2 kcal/mol
  O=NCCCC(=C=S)C(S)Br   ΔE -12.2 ± 0.8 kcal/mol; Ea = 54.8 ± 0.8 kcal/mol
  BrC1S/C1=C/SN1CCCO1   ΔE -10.0 ± 0.8 kcal/mol; Ea = 62.6 ± 0.8 kcal/mol

Start: C=C(N)SCCOCC
  C=COCC.CC(N)=S   ΔE 3.3 ± 0.6 kcal/mol; Ea = 45.8 ± 0.6 kcal/mol
  CCOCCSC(C)=N   ΔE -7.2 ± 0.6 kcal/mol; Ea = 60.6 ± 0.6 kcal/mol
  C=C([NH-])[SH+]CCOCC   ΔE 56.5 ± 0.6 kcal/mol; Ea = 64.8 ± 0.6 kcal/mol
  C=CSC(=C)N.CCO   ΔE 17.8 ± 0.6 kcal/mol; Ea = 72.8 ± 0.6 kcal/mol
  CCOCCCC(N)=S   ΔE -15.9 ± 0.6 kcal/mol; Ea = 73.0 ± 2.1 kcal/mol
  C=C.C=C(N)SCCO   ΔE 20.0 ± 0.6 kcal/mol; Ea = 73.6 ± 0.6 kcal/mol

Start: C=NC(O)(F)C(=O)C#N
  C=NC(=O)C(=O)C#N.F   ΔE 9.1 ± 0.6 kcal/mol; Ea = 39.0 ± 0.6 kcal/mol
  O=C=C=NC/N=C(/O)F   ΔE 32.5 ± 0.6 kcal/mol; Ea = 41.0 ± 0.6 kcal/mol
  C=N.N#CC(=O)C(=O)F   ΔE 14.9 ± 0.6 kcal/mol; Ea = 41.7 ± 0.6 kcal/mol
  C=N[C@]1(F)O[C@]1(O)C#N   ΔE 19.6 ± 0.6 kcal/mol; Ea = 49.0 ± 0.6 kcal/mol
  C#N.N#C/C(O)=C(\O)F   ΔE 15.6 ± 0.6 kcal/mol; Ea = 51.4 ± 0.6 kcal/mol
  C=NC1(F)OC(=N)C1=O   ΔE 13.1 ± 0.6 kcal/mol; Ea = 74.8 ± 0.6 kcal/mol